Loss of acetone, calculated (gas phase, electronic energies; products apart; closed-shell steps only; from a machine-learned potential, ±1.6 kJ/mol)

(reaction energy; kJ/mol)
CCC(=C=O)CC(C)(C)O | CC(C)=O.CCC(C)=C=O | 41
CC(C)(O)CNO | CC(C)=O.CNO | 54
C[C@H]1CO[C@@H]([C@H](C)O)O1 | CC(C)=O.CC(O)C=O | 22
C=CCC(C)OC(=C)C | C=CCC=C.CC(C)=O | 32